Calculated reaction energies (gas phase, no zero-point energy; products apart; from a machine-learned potential, ±0.8 kcal/mol)

CC(C)(O)C=C=NC(C)(C)S
1. CC(C)(O)CC#N.CC(C)=S; energy change -10.8 kcal/mol
2. CC(C)(O)C=C=[NH+]C(C)(C)[S-]; energy change 29.1 kcal/mol
3. C#CNC(C)(C)S.CC(C)=O; energy change 26.4 kcal/mol
4. C#CNC(C)(C)S.C=C(C)O; energy change 37.4 kcal/mol
5. CC(C)(S)/N=C/[C@H]1C[C@@]1(C)O; energy change 1.4 kcal/mol
6. C=C=NC(C)(C)S.CC(C)=O; energy change 11.2 kcal/mol
7. CC(C)=C=C=NC(C)(C)S.O; energy change 24.7 kcal/mol